Computed barriers and reaction energies (gas phase, no zero-point energy; machine-learned potential, ±0.6 kcal/mol)

N#CC1CC[C+:1]([CH3:2])[CH2:3]1 → N#C[C@@H]1CC[CH+:1][C@@H:3]1[CH3:2] (rearrangement): broken C1-C2, C3-H4; formed C1-H4, C2-C3; reaction energy +12.5 kcal/mol, barrier 25.3 kcal/mol

C[C+:2]1CC(C#N)[CH2:1]C1 → C[C@H:2]1C[C@H](C#N)[CH+:1]C1 (hydrogen shift): broken C1-H3; formed C2-H3; reaction energy +27.4 kcal/mol, barrier 36.0 kcal/mol

C[C+:1]1CC[CH:2]([C:3]#N)C1 → C[C:1]1([C:3]#N)CC[CH+:2]C1 (rearrangement): broken C2-C3; formed C1-C3; reaction energy +14.5 kcal/mol, barrier 41.1 kcal/mol